Calculated reactions, lowest barriers found (gas phase, electronic energies; ±0.8 kcal/mol)

Reactions of O=[N+]([O-])c1ccnc([N+](=O)[O-])n1

| product | reaction energy (kcal/mol) | barrier (kcal/mol) | kind |
|---|---|---|---|
| O=NOc1nccc([N+](=O)[O-])n1 | -11.2 | 48.6 | [1,2] shift of a group |